Loss of ethane, calculated reaction energy and barrier (gas phase, electronic energies; products apart; closed-shell steps only; from a machine-learned potential)

(reaction energy, barrier; kcal/mol)
C/C=C(/Cl)SCC | C=CC(=S)Cl.CC | 17.8 ± 0.5 | 68.0 ± 0.5
CCC(/C(C)=N\N)C(C)C | C/C(=C/C(C)C)N=N.CC | 22.5 ± 0.7 | 79.1 ± 0.7
CCC(O)(O)CC | CC.CCC(=O)O | -1.8 ± 0.3 | 80.8 ± 0.3
CC[C@@](O)(C=N)[C@H](C)/N=C/O | CC.CC(/N=C/O)C(=O)C=N | 14.6 ± 0.8 | 90.9 ± 0.8
C=NCC(N)CC(=O)CC | C=NCC1CC(=O)N1.CC | 13.6 ± 0.7 | 91.7 ± 0.7
CC[C@@H](O)[C@H](C)SC | CC.CSC(C)C=O | 14.1 ± 0.6 | 95.5 ± 0.6
C=N[C@@](Cl)(Br)O[C@@H](P)CC | C=NC(Cl)(Br)OC=P.CC | 23.1 ± 0.7 | 98.5 ± 0.7
CC[C@@]1(S)N[C@H](C)CO1 | CC.CC1COC(S)=N1 | 9.7 ± 0.7 | 99.5 ± 0.7
CCC(C)([SiH3])NC | C/N=C(/C)[SiH3].CC | 14.3 ± 0.5 | 99.7 ± 0.5
CCC(CCNC)NC | CC.CN/C=C\CNC | 16.8 ± 0.6 | 101.6 ± 0.6
CCC(CCNC)NC | C/N=C/CCNC.CC | 14.7 ± 0.6 | 103.5 ± 0.6
CCC(N)P(C)O | CC.CP(O)C=N | 18.5 ± 0.5 | 105.1 ± 0.5